Calculated relative energies of isomers, kcal/mol (gas phase, electronic energies; best shapes found; ±0.8 kcal/mol)

isomer,energy
C=c1[nH]c(=O)c(N)n/c1=C\C,0.0
C=C=C1N=C(N)C(=N)OC1C,36.5
C=C=C(/N=C(/N)C#N)C(C)O,50.2
C=C=C(N=C=N)C(C)OC=N,61.8